Addition, calculated reaction energy and barrier (gas phase, electronic energies; relative to separate molecules; closed-shell steps only; machine-learned potential)

(reaction energy, barrier; kcal/mol)
C=CC1CN=N1.C=COBOC | C=CO[BH-](OC)[N+]1=NCC1C=C | -4.0 ± 0.8 | -2.4 ± 0.8
B[C@H]1CC[C@@H]1C.CC1(C#N)CS1 | C[C@H]1CC[C@@H]1B/N=C\[C@]1(C)CS1 | -42.4 ± 0.8 | 4.6 ± 0.8
FCC#CN=S.N/N=C(\O)S | N/N=C(\O)SSN=C=CCF | -56.0 ± 2.1 | 7.3 ± 2.1
C=CC[SiH3].O[C@H]1C[C@H]1BS | O[C@H]1C[C@H]1B(S)CCC[SiH3] | -30.2 ± 0.7 | 15.7 ± 0.7
C=C(O)NNC.C=C/N=C(/C)N | CNNC(=O)CC(C)/N=C(/C)N | -50.4 ± 0.8 | 23.6 ± 0.8
C=C1CC1N=O.N/C(Cl)=C\P | C[C@]1([C@@](N)(Cl)C=P)C[C@@H]1N=O | -35.1 ± 0.8 | 26.1 ± 0.8
C/C=C\N=O.O[C@H]1C[C@@]1(F)Cl | C[C@H](/C=[NH+]/[O-])O[C@H]1C[C@@]1(F)Cl | -17.3 ± 0.8 | 34.0 ± 0.9
COC(=O)C(=O)CN.F | COC(=O)C(O)(F)CN | -14.3 ± 0.6 | 34.7 ± 0.6
NCC1C=NC1.O=CCC(=S)Cl | NC[C@H]1C=N[C@@H]1[C@H](O)CC(=S)Cl | -22.0 ± 0.8 | 36.2 ± 0.8
C=C1PC(=C)S1.CCN1OC(C)=C1C | C=C1P[C@](C)([C@@]2(C)C(=C)ON2CC)S1 | -25.9 ± 1.0 | 39.5 ± 1.0
C/C(N)=N/O.CC(=S)OCl | C[C@H](OCl)S[C@](C)(N)N=O | 13.8 ± 0.7 | 40.9 ± 0.7
N#COC1OS1.OC1(Cl)CC1 | N=C(OC1OS1)OC1(Cl)CC1 | -26.8 ± 0.8 | 42.7 ± 0.8
C=NSN.NCCNC=O | NCC/N=C\OCNSN | 1.0 ± 0.7 | 43.5 ± 0.7
C=CC1CN=N1.C=COBOC | C=COB(OC)N1CC(C=C)N1 | -39.2 ± 0.9 | 46.4 ± 0.9
C1SN[C@H]2O[C@@H]12.C=C(O)N=O | O/N=C(/O)C[C@@]12NSC[C@@H]1O2 | -42.4 ± 0.8 | 46.5 ± 0.8
NCC(=S)CBr.OC1CCOP1 | NC[C@](S)(CBr)[C@@]1(O)CCOP1 | -21.7 ± 0.8 | 52.6 ± 0.9
Cc1c[nH]cn1.O=C(Br)/C=C\S | C[C@H]1N=CN[C@@H]1OC(Br)=C=CS | 40.6 ± 0.8 | 61.8 ± 0.9
CNC(=O)NC.CNCSN=O | CNC(O)(CNCSN=O)NC | 11.8 ± 0.8 | 82.7 ± 0.9
C=C(C)/N=C/N.F[C@H]1[C@H]2C[C@@]12F | C[C@@H](C[C@]1(F)[C@H]2C[C@]21F)/N=C/N | -23.6 ± 0.8 | 94.3 ± 0.9